Calculated reaction path (gas phase, no zero-point energy; ±0.7 kcal/mol)

CSC(O)N=C=C=C=C(F)Cl → CSC=O.N#CC=C=C(F)Cl

16
reactant, positions in Å
C -1.69 1.32 -1.16
S -0.44 2.26 -2.06
C 1.03 1.24 -1.71
O 1.01 -0.04 -2.24
N 1.27 1.29 -0.26
C 0.97 0.35 0.47
C 0.67 -0.58 1.30
C 0.37 -1.49 2.13
C 0.09 -2.45 2.99
F -1.09 -2.54 3.59
Cl 1.18 -3.68 3.44
H -1.48 1.29 -0.09
H -2.62 1.85 -1.32
H -1.80 0.31 -1.56
H 1.85 1.77 -2.19
H 0.28 -0.53 -1.86

16
transition state, 19.0 kcal/mol above the reactant
C -1.78 1.23 -1.18
S -0.48 2.26 -1.89
C 0.89 1.19 -1.71
O 0.74 -0.10 -1.71
N 1.54 1.66 0.12
C 1.23 0.69 0.74
C 0.73 -0.56 0.88
C 0.42 -1.46 1.74
C 0.09 -2.46 2.52
F -1.13 -2.58 3.05
Cl 1.15 -3.71 2.98
H -1.66 1.16 -0.11
H -2.71 1.74 -1.41
H -1.77 0.25 -1.64
H 1.79 1.58 -2.15
H 0.58 -0.50 -0.74

16
product, -32.3 kcal/mol relative to the reactant
C -1.56 2.07 -1.41
S -0.21 2.56 -2.49
C 0.70 1.08 -2.52
O 0.41 0.06 -1.94
N 0.66 1.43 1.31
C 0.66 0.29 1.13
C 0.64 -1.12 0.87
C 0.47 -2.00 1.83
C 0.30 -2.85 2.79
F -0.90 -3.30 3.16
Cl 1.57 -3.53 3.71
H -1.18 1.89 -0.41
H -2.27 2.89 -1.41
H -2.03 1.17 -1.81
H 1.60 1.17 -3.14
H 0.77 -1.41 -0.17

Bond lengths, start to saddle to product (Å; atoms in order): C3–N5 1.46, 2.00, 3.85; O4–H16 0.96, 1.07, 2.33; C7–H16 3.18, 1.63, 1.08


CC/C(C=C=CO)=N\C → CC/C(=C/C#CO)NC ([1,5] hydrogen shift)

20
reactant, positions in Å
C -1.65 -1.07 1.64
C -0.18 -1.31 1.27
C 0.29 -0.31 0.24
C -0.13 -0.62 -1.15
C 0.00 0.20 -2.17
C 0.07 1.06 -3.16
O 1.16 1.14 -3.99
N 0.95 0.75 0.46
C 1.33 1.06 1.83
H -2.28 -1.12 0.75
H -1.78 -0.08 2.08
H -2.00 -1.81 2.35
H -0.07 -2.31 0.86
H 0.44 -1.26 2.16
H -0.57 -1.60 -1.32
H -0.75 1.73 -3.36
H 1.02 1.86 -4.59
H 1.72 2.08 1.86
H 0.50 0.98 2.53
H 2.13 0.39 2.17

20
transition state, 38.0 kcal/mol above the reactant
C -1.66 -1.00 1.49
C -0.20 -1.31 1.16
C 0.26 -0.60 -0.08
C -0.08 -1.18 -1.34
C 0.12 -0.39 -2.43
C 0.50 0.85 -2.53
O 1.46 1.42 -3.29
N 0.77 0.61 -0.05
C 0.89 1.36 1.18
H -2.31 -1.32 0.67
H -1.82 0.06 1.64
H -1.97 -1.52 2.40
H -0.08 -2.38 1.00
H 0.44 -1.04 2.01
H -0.73 -2.05 -1.34
H 0.43 1.17 -1.26
H 1.35 2.37 -3.26
H 1.18 2.38 0.94
H -0.03 1.40 1.76
H 1.68 0.93 1.81

20
product, 0.8 kcal/mol relative to the reactant
C -1.86 -0.71 1.65
C -0.50 -1.23 1.17
C 0.04 -0.45 0.02
C 0.13 -0.99 -1.22
C 0.62 -0.26 -2.33
C 1.03 0.41 -3.26
O 1.57 1.09 -4.25
N 0.35 0.88 0.25
C 0.98 1.27 1.49
H -2.59 -0.78 0.84
H -1.80 0.33 1.94
H -2.22 -1.29 2.49
H -0.59 -2.28 0.87
H 0.21 -1.21 2.00
H -0.20 -2.01 -1.37
H 0.77 1.31 -0.56
H 0.87 1.53 -4.74
H 1.18 2.34 1.46
H 0.32 1.09 2.34
H 1.93 0.74 1.68

Changing bonds at start, saddle and product (Å; atoms numbered as listed): C6–H16 1.08, 1.31, 2.85; N8–H16 4.29, 1.38, 1.01